Loss of isocyanic acid: 5 computed examples (gas phase, no zero-point energy; products apart; closed-shell steps only; ±0.6 kcal/mol)

barrier, reaction energy in kcal/mol
- C=C(Br)C(=S)COC=N → C=C(S)C(=C)Br.N=C=O: 53.2, -7.8
- COC(C)N=C=O → C=COC.N=C=O: 55.0, +19.9
- CC(C)C(=C=N)C(N)=O → CC(C)C#CN.N=C=O: 57.2, +32.2
- CC(C)C(=C=N)C(N)=O → CC(C)C=C=N.N=C=O: 65.8, +20.6
- C=C(C)C(C)CCC(N)=O → C=C(C)C(C)CC.N=C=O: 86.6, +15.4